Calculated relative energies of isomers, eV (gas phase, no zero-point energy; best shapes found; machine-learned potential, ±0.02 eV)

isomer,energy
CCC1=NCNB1,0.00
C/C=C1\BNCN1,0.36
B=NC/N=C/CC,1.30
C=N/C(=B/N)CC,1.87